Computed barriers for different R in [R]NC(C)=O with methanethiol (gas phase, electronic energies; reactants and products apart; closed-shell steps only; lowest routes found; ±0.6 kcal/mol)

R = methylthio: CS.CSNC(C)=O → CSC(C)=O.CSN

| R | barrier relative to R = H (kcal/mol) | reaction energy (kcal/mol) |
|---|---|---|
| 2-hydroxyethyl | -1.8 | 6.6 |
| H | 0.0 | 1.4 |
| chloromethyl | 2.3 | 2.1 |
| dimethylamino | 3.6 | 4.4 |
| methylthio | 3.8 | 3.2 |
| 4-chlorophenyl | 5.6 | 2.4 |
(R = H: 36.9 kcal/mol)